Reactions found by calculation (electronic energies, gas phase; relative to separate molecules; ±0.8 kcal/mol)

reactant: C(C=[C:3]1CC1)=[O:2].P[C@@H]1C[C@@H]2O[C@H:1]12
product: P[C@@H]1C[C@@H]2O[C@:1]12[C:3]1(/C=C\[OH:2])CC1
bonds: broken C1–H4; formed C1–C3, H4–O2
reaction energy: -33.5 kcal/mol
barrier: 42.0 kcal/mol

reactant: C(C=[C:3]1CC1)=[O:2].P[C@@H]1C[C@@H]2O[C@H:1]12
product: P[C@@H]1C[C@@H]2O[C@:1]12[O:2]/C=C\[CH:3]1CC1
bonds: broken C1–H4; formed C1–O2, H4–C3
reaction energy: -19.8 kcal/mol
barrier: 57.7 kcal/mol